Calculated relative energies of isomers, kJ/mol (gas phase, no zero-point energy; best shapes found; ±4 kJ/mol)

CC(=O)CC(NCC#N)C(=O)O  0
C[C@@]1(O)C[C@@H](C(=O)O)N1CC#N  56
C=C1CC(NCC#N)C(O)(O)O1  73